Computed reactions and their energies (gas phase, no zero-point energy; reactants and products apart; closed-shell steps only; machine-learned potential, ±2 kJ/mol)

reaction, reaction energy (kJ/mol)
C/C(Br)=C\N.CCC(=N)NC>>CNC(=N)CCC(C)(Br)CN,-103
CC/C(C)=C(\O)C#N>>C=C(CC)C(O)=C=N,134
CC/C(C)=C(\O)C#N>>CCC(C)C(=O)C#N,-16
CC/C(C)=C(\O)C#N>>CCC(C)=C=O.[C-]#[NH+],163
CC/C(C)=C(\O)C#N>>CC/C(C)=C(\[O-])C#[NH+],214
CC/C(C)=C(\O)C#N>>C#N.CCC(C)=C=O,99
CC/C(C)=C(\O)C#N>>CC1(C(O)=C=N)CC1,171
CC/C(C)=C(\O)C#N>>CCC1=C(O)C(=N)C1,75
CB/C=N/OC>>C/B=C\NOC,153
CCC(=S)NN(C)C>>C=NC.CCC(=N)S,26
CCC(=S)NN(C)C>>CCC1SN1N(C)C,101
CCC(=S)NN(C)C>>C/C=C(/S)NN(C)C,71
CCC(=S)NN(C)C>>CC.CN(C)N=C=S,85
CC[SiH2]COC(=S)Cl>>CC[SiH](C)SC(=O)Cl,-206
CC[SiH2]COC(=S)Cl>>C=[SiH]CC.O=C(S)Cl,92
CC[SiH2]COC(=S)Cl>>CC[Si@H]1CO[C@@H](Cl)S1,-122
CC[SiH2]COC(=S)Cl>>CC[SiH2]CCl.O=C=S,-103
CC[SiH2]COC(=S)Cl>>CC[SiH]1CO1.S=CCl,65
CC[SiH2]COC(=S)Cl>>CC[SiH](C)OC(=S)Cl,-198
CC[SiH2]COC(=S)Cl>>C=[SiH]CC.OC(=S)Cl,126
CC[SiH2]COC(=S)Cl>>CC[SiH2]C=O.S=CCl,104
CC[SiH2]COC(=S)Cl>>CC[SiH2]C=O.S[C]Cl,283
CC(CC#CF)/N=C/N>>C=C=C(F)C(N)/N=C/C,-19
CC(CC#CF)/N=C/N>>C=C=C(F)C(N)/N=C\C,-3
CC(CC#CF)/N=C/N>>C=C/N=C/N.C=C=CF,51
CC(CC#CF)/N=C/N>>C/C=N\C(N)C1=C(F)C1,88